Easiest reactions found, calculated (gas phase, electronic energies; closed-shell steps only; ±4 kJ/mol)

**CP(C)(=O)c1cccc(O)c1**

| product | barrier (kJ/mol) | reaction energy (kJ/mol) | kind |
|---|---|---|---|
| CP(C)(=O)C1=CC(=O)CC=C1 | 314 | 88 | hydrogen shift |


**C#CCc1cccc(P(C)(C)=O)c1**

| product | barrier (kJ/mol) | reaction energy (kJ/mol) | kind |
|---|---|---|---|
| [CH-]=C=Cc1cccc([P+](C)(C)O)c1 | 347 | 227 | hydrogen shift |


**CP(C)(=O)c1cccc(B(O)O)c1**

| product | barrier (kJ/mol) | reaction energy (kJ/mol) | kind |
|---|---|---|---|
| C=P(C)(O)c1cccc(B(O)O)c1 | 253 | 153 | [1,3] hydrogen shift |